Calculated start, saddle point and product (gas phase, electronic energies; from a machine-learned potential, ±2 kJ/mol)

CN(C)CC(C(N)=O)C(=O)[O-] → CN(C)CC(C(=N)[O-])C(=O)O ([1,5] hydrogen shift)

Start (Å)
C -0.653 -0.220 -0.264
C -0.431 -0.275 1.253
C -1.809 0.170 1.870
O -2.553 -0.757 2.216
O -2.040 1.411 1.879
N 0.303 -0.968 -1.081
C 1.604 -0.325 -1.136
C -0.224 -1.092 -2.426
C 0.741 0.554 1.736
N 0.552 1.897 1.629
O 1.779 0.056 2.164
H -0.706 0.833 -0.588
H -1.632 -0.667 -0.446
H -0.242 -1.306 1.540
H 2.265 -0.909 -1.777
H 2.045 -0.274 -0.145
H 1.538 0.698 -1.547
H -0.377 -0.110 -2.907
H 0.469 -1.665 -3.042
H -1.181 -1.610 -2.401
H -0.450 2.135 1.675
H 1.218 2.449 2.142

Saddle point (Å), 102 kJ/mol above the start
C -0.654 -0.194 -0.211
C -0.269 -0.171 1.266
C -1.512 0.351 2.051
O -2.487 -0.384 2.140
O -1.429 1.546 2.540
N 0.209 -1.020 -1.051
C 1.551 -0.476 -1.162
C -0.379 -1.135 -2.369
C 0.948 0.676 1.651
N 0.785 2.035 1.497
O 1.885 0.152 2.242
H -0.704 0.837 -0.609
H -1.659 -0.612 -0.271
H -0.103 -1.199 1.585
H 2.138 -1.110 -1.827
H 2.037 -0.455 -0.191
H 1.550 0.547 -1.573
H -0.469 -0.159 -2.877
H 0.240 -1.783 -2.992
H -1.374 -1.572 -2.293
H 0.267 2.182 0.630
H -0.349 1.965 2.169

Product (Å), +82 kJ/mol from the start
C -0.665 -0.180 -0.235
C -0.267 -0.124 1.240
C -1.499 0.315 2.037
O -2.491 -0.373 2.121
O -1.440 1.505 2.637
N 0.202 -1.023 -1.050
C 1.562 -0.512 -1.128
C -0.356 -1.125 -2.381
C 0.969 0.745 1.596
N 0.931 2.042 1.288
O 1.865 0.174 2.244
H -0.713 0.844 -0.649
H -1.669 -0.604 -0.294
H -0.059 -1.146 1.561
H 2.144 -1.167 -1.777
H 2.023 -0.497 -0.144
H 1.597 0.510 -1.539
H -0.422 -0.145 -2.887
H 0.267 -1.778 -2.992
H -1.359 -1.549 -2.332
H 0.165 2.199 0.633
H -0.565 1.913 2.398

Changing bonds at start, saddle and product (Å; atoms numbered as listed): N10-H22 1.01, 1.32, 1.87; O5-H22 3.43, 1.22, 0.99


CC(C)=NC(C)Br → Br.C=C(C)/N=C/C (loss of hydrogen bromide)

Start (Å)
C -1.036 1.410 -1.685
C -0.532 0.297 -0.822
C -1.033 -1.087 -1.144
N 0.300 0.587 0.104
C 0.786 -0.461 0.957
C 1.309 0.111 2.250
Br 2.269 -1.409 0.051
H -2.126 1.452 -1.644
H -0.764 1.221 -2.724
H -0.618 2.359 -1.365
H -1.732 -1.060 -1.976
H -0.198 -1.738 -1.402
H -1.540 -1.530 -0.288
H 0.058 -1.253 1.134
H 2.083 0.846 2.040
H 1.712 -0.670 2.891
H 0.487 0.612 2.763

Saddle point (Å), 143 kJ/mol above the start
C -0.999 1.283 -1.879
C -0.719 0.274 -0.818
C -0.953 -1.087 -1.029
N 0.028 0.730 0.229
C 0.244 -0.022 1.255
C 1.284 0.317 2.252
Br 1.817 -2.091 -0.301
H -1.993 1.147 -2.299
H -0.273 1.164 -2.687
H -0.888 2.285 -1.475
H -1.456 -1.364 -1.945
H 0.299 -1.513 -0.986
H -1.186 -1.712 -0.174
H -0.390 -0.884 1.472
H 1.889 1.148 1.904
H 1.909 -0.560 2.415
H 0.811 0.571 3.203

Product (Å), +49 kJ/mol from the start
C -0.728 0.849 -2.000
C -0.835 -0.163 -0.905
C -1.779 -1.102 -0.814
N 0.234 -0.103 0.023
C -0.006 -0.050 1.272
C 1.078 -0.034 2.288
Br 3.141 0.089 -1.070
H -1.526 0.718 -2.727
H 0.235 0.753 -2.503
H -0.780 1.858 -1.593
H -2.563 -1.163 -1.554
H 1.732 -0.025 -0.544
H -1.760 -1.841 -0.028
H -1.043 -0.013 1.617
H 2.056 -0.096 1.819
H 0.950 -0.871 2.976
H 1.017 0.878 2.882

Changing bonds at start, saddle and product (Å; atoms numbered as listed): C3-H12 1.09, 1.32, 3.68; C5-Br7 1.98, 3.03, 3.93; Br7-H12 2.88, 1.76, 1.51


C[C@@H]1[C@@H]2N(C)[C@]12C → C/C=C/C(C)=N\C

Start (Å)
C -0.539 1.666 -1.097
C 0.409 1.023 -0.100
C 1.250 -0.193 -0.348
N 0.284 -1.275 -0.255
C -0.799 -1.444 -1.231
C 0.236 -0.221 0.732
C 0.413 -0.433 2.194
H -0.074 2.571 -1.489
H -1.476 1.953 -0.621
H -0.760 1.025 -1.942
H 0.942 1.777 0.480
H 2.306 -0.355 -0.221
H -1.567 -0.676 -1.170
H -0.387 -1.465 -2.239
H -1.268 -2.406 -1.034
H 0.945 -1.368 2.361
H 0.985 0.386 2.630
H -0.544 -0.485 2.711

Saddle point (Å), 140 kJ/mol above the start
C -0.457 1.588 -1.185
C 0.454 1.032 -0.112
C 1.483 0.034 -0.213
N 0.019 -1.475 0.062
C -0.886 -1.436 -1.076
C 0.422 -0.339 0.723
C 0.496 -0.349 2.219
H -0.095 2.577 -1.465
H -1.480 1.703 -0.828
H -0.470 0.973 -2.079
H 0.717 1.776 0.641
H 2.008 -0.522 -0.973
H -1.618 -0.631 -1.021
H -0.366 -1.377 -2.034
H -1.423 -2.384 -1.070
H 0.950 -1.287 2.534
H 1.101 0.479 2.584
H -0.500 -0.286 2.655

Product (Å), -208 kJ/mol from the start
C -0.032 2.560 -1.256
C 0.048 1.540 -0.169
C 0.020 0.217 -0.377
N -0.027 -2.053 0.515
C -0.326 -2.566 -0.813
C 0.111 -0.791 0.691
C 0.405 -0.323 2.088
H 0.840 3.216 -1.236
H -0.909 3.196 -1.127
H -0.089 2.091 -2.237
H 0.131 1.917 0.844
H -0.060 -0.140 -1.397
H -1.084 -1.986 -1.344
H 0.579 -2.594 -1.424
H -0.687 -3.586 -0.712
H 0.489 -1.189 2.735
H 1.334 0.246 2.123
H -0.391 0.323 2.459

Changing bonds at start, saddle and product (Å; atoms numbered as listed): C2-C6 1.51, 1.61, 2.49; C3-N4 1.45, 2.12, 2.44